Easiest reactions found, calculated (gas phase, electronic energies; closed-shell steps only; machine-learned potential)

OB(O)C1CN1CCl
* OB1OC1CNCCl, barrier 233 ± 2 kJ/mol, ΔE 91 ± 2 kJ/mol
* C=NC(CCl)B(O)O, barrier 257 ± 2 kJ/mol, ΔE -46 ± 2 kJ/mol
* OB(O)CC/N=C\Cl, barrier 288 ± 9 kJ/mol, ΔE -82 ± 2 kJ/mol


CS(=O)(=O)C1CN1CF
* C=S(=O)(O)C1CN1CF, barrier 264 ± 3 kJ/mol, ΔE 190 ± 3 kJ/mol
* CS(=O)(O)=C1CN1CF, barrier 269 ± 3 kJ/mol, ΔE 230 ± 3 kJ/mol
* CS(=O)(O)=CC/N=C\F, barrier 273 ± 3 kJ/mol, ΔE 92 ± 3 kJ/mol
* CS(=O)(O)=CC/N=C/F, barrier 273 ± 3 kJ/mol, ΔE 104 ± 3 kJ/mol
* CC(/N=C/F)S(C)(=O)=O, barrier 293 ± 9 kJ/mol, ΔE -94 ± 3 kJ/mol
* C=NC(CF)S(C)(=O)=O, barrier 294 ± 3 kJ/mol, ΔE -43 ± 3 kJ/mol
* C=NCC(F)S(C)(=O)=O, barrier 306 ± 3 kJ/mol, ΔE -38 ± 3 kJ/mol


C1N[C@@H]1[C@H]1CO1
* C=[NH+][CH-]C1CO1, barrier 213 ± 2 kJ/mol, ΔE 84 ± 2 kJ/mol
* C=N/C=C\CO, barrier 229 ± 2 kJ/mol, ΔE -97 ± 2 kJ/mol
* O=CCC1CN1, barrier 251 ± 9 kJ/mol, ΔE -92 ± 2 kJ/mol
* CC(=O)C1CN1, barrier 254 ± 9 kJ/mol, ΔE -131 ± 2 kJ/mol
* [CH2-]/[O+]=C\C1CN1, barrier 259 ± 9 kJ/mol, ΔE 185 ± 2 kJ/mol
* CC(=N)C1CO1, barrier 270 ± 9 kJ/mol, ΔE -89 ± 2 kJ/mol
* C/N=C/C1CO1, barrier 278 ± 2 kJ/mol, ΔE -49 ± 2 kJ/mol
* C=NCC1CO1, barrier 294 ± 2 kJ/mol, ΔE -34 ± 2 kJ/mol
* C1O[C-]1C1C[NH2+]1, barrier 302 ± 2 kJ/mol, ΔE 284 ± 2 kJ/mol
* OC/C=C1/CN1, barrier 309 ± 2 kJ/mol, ΔE -8 ± 2 kJ/mol


CC(C)(C)N1CC1
* CC(C)(C)[NH+]1[CH-]C1, barrier 280 ± 2 kJ/mol, ΔE 199 ± 2 kJ/mol
* CCN1CC1(C)C, barrier 323 ± 9 kJ/mol, ΔE -7 ± 2 kJ/mol